Calculated reactions, lowest barriers found (gas phase, no zero-point energy; reactants and products apart; closed-shell steps only; from a machine-learned potential)

CC(F)(F)C#N.S=C=NC=S
* CC(F)(F)c1nc(=S)ncs1, reaction energy -19.1 ± 0.8 kcal/mol, barrier 21.9 ± 0.8 kcal/mol
* CC(F)(F)c1nscnc1=S, reaction energy -10.8 ± 0.8 kcal/mol, barrier 32.9 ± 0.8 kcal/mol
* CC(F)(F)C(=N)C(=S)N=C=S, reaction energy -14.7 ± 0.8 kcal/mol, barrier 41.9 ± 0.8 kcal/mol
* N#CC(F)(F)CC(=S)/N=C\S, reaction energy -4.8 ± 0.8 kcal/mol, barrier 54.8 ± 0.8 kcal/mol
* N#CC(F)(F)C/C(S)=N\C=S, reaction energy -1.5 ± 0.8 kcal/mol, barrier 79.3 ± 0.8 kcal/mol

C/C(=N/[SiH3])C(C)(C)F
* C=C(N[SiH3])C(C)(C)F, reaction energy -2.5 ± 0.6 kcal/mol, barrier 65.5 ± 0.6 kcal/mol
* CC(=N)C(C)(F)C[SiH3], reaction energy 8.8 ± 0.6 kcal/mol, barrier 86.4 ± 0.6 kcal/mol

C=C(O)C(C)NC(C)(C)F
* C=C(O)C(C)N=C(C)C.F, reaction energy 15.6 ± 0.7 kcal/mol, barrier 40.2 ± 0.7 kcal/mol
* CC(=O)C(C)NC(C)(C)F, reaction energy -12.2 ± 0.7 kcal/mol, barrier 63.4 ± 0.7 kcal/mol
* C[C@H]1N(C(C)(C)F)[C@]1(C)O, reaction energy 6.4 ± 0.7 kcal/mol, barrier 67.4 ± 0.7 kcal/mol
* C=C(O)[C@H](C)NC[C@H](C)F, reaction energy 6.7 ± 0.7 kcal/mol, barrier 128.4 ± 0.8 kcal/mol

C#C/C=C(/Cl)N=O
* C#CC1ON=C1Cl, reaction energy 2.8 ± 0.5 kcal/mol, barrier 39.3 ± 2.1 kcal/mol

CC(C)(C)C1CC1(C)C
* CC(C)/C=C/C(C)(C)C, reaction energy -9.0 ± 0.4 kcal/mol, barrier 66.1 ± 2.0 kcal/mol
* CC(C)=CCC(C)(C)C, reaction energy -10.5 ± 0.4 kcal/mol, barrier 66.8 ± 2.0 kcal/mol
* CC(C)=C(C)C(C)(C)C, reaction energy -1.9 ± 0.4 kcal/mol, barrier 72.0 ± 0.4 kcal/mol
* C=C(C(C)C)C(C)(C)C, reaction energy -6.5 ± 0.4 kcal/mol, barrier 72.5 ± 0.5 kcal/mol
* C.C=C1CC1C(C)(C)C, reaction energy 29.2 ± 0.4 kcal/mol, barrier 100.7 ± 2.0 kcal/mol
* C=C(C)C.CC1(C)CC1, reaction energy 20.0 ± 0.4 kcal/mol, barrier 109.8 ± 0.4 kcal/mol

C/C=C(/C)C(N)(O)NC
* C/C=C(/C)C(N)=O.CN, reaction energy -3.1 ± 0.6 kcal/mol, barrier 37.1 ± 0.6 kcal/mol
* C/C=C(/C)C(=N)NC.O, reaction energy 1.9 ± 0.6 kcal/mol, barrier 37.4 ± 0.6 kcal/mol
* C/C=C(C)\C(N)=N\C.O, reaction energy 3.6 ± 0.6 kcal/mol, barrier 37.9 ± 0.6 kcal/mol
* C/C=C(/C)C(=O)NC.N, reaction energy -8.7 ± 0.6 kcal/mol, barrier 38.4 ± 0.6 kcal/mol
* C=C/C(C)=C(/O)NC.N, reaction energy 14.2 ± 0.6 kcal/mol, barrier 58.8 ± 0.7 kcal/mol
* CC[C@]1(C)O[C@]1(N)NC, reaction energy 8.8 ± 0.6 kcal/mol, barrier 69.2 ± 0.6 kcal/mol

C=C=C(C)ON(C)[SiH2]S
* C=CC(C)=O.C=N[SiH2]S, reaction energy -43.2 ± 0.6 kcal/mol, barrier 22.4 ± 0.7 kcal/mol
* C=C=C(C)O[SiH2]N(C)S, reaction energy -40.0 ± 0.6 kcal/mol, barrier 33.5 ± 0.6 kcal/mol

CCOC1(C)CN1
* CCOC(C)C=N, reaction energy -12.8 ± 0.5 kcal/mol, barrier 57.6 ± 2.1 kcal/mol
* C=C(CN)OCC, reaction energy -10.7 ± 0.5 kcal/mol, barrier 62.7 ± 0.5 kcal/mol
* CC1=NC1.CCO, reaction energy 22.7 ± 0.5 kcal/mol, barrier 63.1 ± 0.5 kcal/mol
* CCO/C(C)=N/C, reaction energy -21.2 ± 0.5 kcal/mol, barrier 63.5 ± 0.5 kcal/mol
* CCNCC(C)=O, reaction energy -24.9 ± 0.5 kcal/mol, barrier 74.3 ± 0.5 kcal/mol
* C=C1CN1.CCO, reaction energy 30.9 ± 0.5 kcal/mol, barrier 78.7 ± 0.5 kcal/mol
* CC1=CN1.CCO, reaction energy 57.0 ± 0.5 kcal/mol, barrier 83.2 ± 0.5 kcal/mol